Computed barriers and reaction energies (gas phase, no zero-point energy; reactants and products apart; machine-learned potential, ±0.4 kcal/mol)

C[OH:3].O[CH2:2][SiH2:1]Cl → C[O:3][SiH2:1]Cl.O[CH3:2] (exchange): broken Si1-C2, O3-H4; formed Si1-O3, C2-H4; activation energy 39.6 kcal/mol, ΔE = -28.6 kcal/mol

OC[SiH2:1]Cl.[CH3:2][OH:3] → OC[SiH:1](Cl)[OH:3].[CH4:2] (exchange): broken Si1-H4, C2-O3; formed Si1-O3, H4-C2; activation energy 62.0 kcal/mol, ΔE = -50.3 kcal/mol